Isomers, calculated energies in kcal/mol (gas phase, no zero-point energy; best shapes found; from a machine-learned potential, ±0.6 kcal/mol)

NC1CNOCC1=O  0.0
C=NOC/C(O)=C/N  13.1
C=C(O)C(N)CN=O  19.6